Calculated reaction path (gas phase, electronic energies; ±0.6 kcal/mol)

O=C1CC=NC1=O → O=C=N/C=C\C=O

10
reactant, positions in Å
O -2.0 -0.9 -0.7
C -0.9 -0.5 -0.4
C -0.5 0.9 0.2
C 1.0 0.6 0.4
N 1.5 -0.5 0.2
C 0.4 -1.3 -0.4
O 0.5 -2.5 -0.7
H -0.7 1.6 -0.5
H -1.0 1.1 1.1
H 1.6 1.4 0.9

10
transition state, 72.6 kcal/mol above the reactant
O -2.1 -0.8 -0.6
C -0.9 -0.3 -0.3
C -0.5 0.8 0.6
C 1.0 0.6 0.7
N 1.5 -0.4 0.1
C 0.4 -1.2 -0.5
O 0.5 -2.3 -0.9
H -0.6 0.5 -1.1
H -1.1 1.5 1.0
H 1.6 1.4 1.1

10
product, -0.2 kcal/mol relative to the reactant
O -2.6 0.3 -0.4
C -1.4 0.1 -0.3
C -0.6 0.8 0.6
C 0.8 0.6 0.7
N 1.5 -0.4 0.1
C 1.4 -1.3 -0.7
O 1.4 -2.2 -1.5
H -1.0 -0.7 -0.9
H -1.0 1.6 1.2
H 1.3 1.1 1.4

Bond lengths, start to saddle to product (Å; atoms in order): C2–C6 1.55, 1.64, 3.18; C3–H8 1.09, 1.72, 2.20; C2–H8 2.16, 1.18, 1.10


CC[C@@]1(N)C[C@]1(C)O → CC[C-]([NH3+])CC(C)=O

21
reactant, positions in Å
C -0.2 -2.4 -0.2
C 0.4 -1.1 -0.6
C -0.4 0.1 -0.1
N -1.7 0.2 -0.7
C -0.4 0.5 1.3
C 0.2 1.4 0.3
C 1.7 1.7 0.2
O -0.5 2.5 -0.1
H -0.4 -2.5 0.8
H -1.2 -2.5 -0.7
H 0.4 -3.3 -0.5
H 0.6 -1.0 -1.7
H 1.4 -1.0 -0.1
H -2.4 -0.4 -0.4
H -1.6 0.1 -1.8
H -1.3 0.8 1.8
H 0.3 -0.0 2.0
H 2.3 0.8 0.6
H 2.0 1.9 -0.8
H 1.9 2.5 0.9
H -1.4 2.2 -0.4

21
transition state, 40.3 kcal/mol above the reactant
C -0.6 -2.5 0.0
C 0.3 -1.5 -0.6
C -0.0 -0.1 -0.4
N -1.3 0.3 -1.0
C -0.1 0.4 1.0
C 0.3 1.8 0.5
C 1.7 2.3 0.5
O -0.6 2.5 0.1
H -0.7 -2.4 1.1
H -1.7 -2.4 -0.4
H -0.3 -3.6 -0.2
H 0.4 -1.7 -1.7
H 1.3 -1.7 -0.2
H -2.1 -0.1 -0.6
H -1.3 0.1 -2.0
H -1.0 0.4 1.6
H 0.8 0.0 1.6
H 2.4 1.4 0.5
H 1.9 2.9 -0.4
H 1.9 2.9 1.4
H -1.4 1.3 -0.8

21
product, +39.0 kcal/mol relative to the reactant
C -0.8 -2.5 0.3
C 0.3 -1.7 -0.6
C 0.2 -0.2 -0.6
N -1.2 0.2 -1.3
C 0.1 0.4 0.7
C 0.3 1.9 0.4
C 1.6 2.5 0.6
O -0.7 2.6 -0.0
H -0.7 -2.2 1.3
H -1.8 -2.3 -0.1
H -0.6 -3.5 0.2
H 0.2 -2.1 -1.6
H 1.3 -2.0 -0.2
H -2.0 -0.3 -0.8
H -1.2 -0.1 -2.2
H -0.8 0.3 1.3
H 0.9 0.1 1.3
H 2.4 1.9 0.2
H 1.7 3.5 0.2
H 1.8 2.6 1.7
H -1.3 1.2 -1.2

Bond lengths, start to saddle to product (Å; atoms in order): C3–C6 1.51, 2.08, 2.36; O8–H21 0.97, 1.66, 1.89; N4–H21 2.04, 1.06, 1.03